Calculated relative energies of isomers, eV (electronic energies, gas phase; best shapes found; from a machine-learned potential, ±0.02 eV)

isomer,energy
C[SiH]([S-])[SH+]/C=C(\N)F,0.00
C[SiH2]SC(N)(F)C=S,0.34
C[SiH2][NH2+]C(F)([S-])C=S,1.06

isomer,energy
CC1SCN1S,0.00
CC1SN1CS,0.04
C/C=[N+](/[S-])CS,0.09
C=[N+]([S-])C(C)S,0.15
C/C=[N+](\S)C[S-],0.96
C/C=[N+](/S)C[S-],1.12
C=[N+](S)C(C)[S-],1.19

isomer,energy
CO[C@H]1CCCC[C@H]1N,0.00
CO[C@H]1CC[C@H](C)[C@H]1N,0.19
C/C=C\[C@@H](N)[C@@H](O)CC,0.46
C=C[C@@H](N)[C@H](CC)OC,1.02
CC[C@H](OC)[C@@H]1N[C@H]1C,1.30
C=[C-][C@@H]([NH3+])[C@H](CC)OC,3.88

isomer,energy
C[C@@H]1N[C@H](C)O[C@H]1O,0.00
C[C@H](N)[C@H](O)CC=O,0.38
C=CO[C@@H](O)[C@H](C)N,0.67